Computed reactions and barriers (electronic energies, gas phase; relative to separate molecules)

reactant: C[C@H]1C[C@@H](Br)[C@@H:1]2[S:2][C@H]1[S:3]2
product: CC1CC(Br)[CH-:1][S+:3]2C1[S:2]2
bonds: broken C1–S2; formed S2–S3
barrier: 37.4 ± 2.1 kcal/mol
reaction energy: 20.1 ± 0.6 kcal/mol

reactant: C/[CH:1]=C(/F)C=[O:2].C[C@@H]1[C@@H:3]([NH2:4])[C@@H:5]1Cl
product: C[C@H]([CH:3]=[NH:4])[C@@H:5](Cl)[C@H:1](C)/C(F)=C\[OH:2]
bonds: broken C3–C5, N4–H6; formed C1–C5, O2–H6
barrier: 39.3 ± 0.9 kcal/mol
reaction energy: -27.5 ± 0.8 kcal/mol

reactant: C/[CH:1]=[C:2](/F)C=O.C[C@H]1[C@@H](Cl)[C@@H]1[NH2:3]
product: C[C@H]1[C@@H](Cl)[C@@H]1[NH:3][C@H:1](C)[C@H:2](F)C=O
bonds: broken N3–H4; formed C1–N3, C2–H4
barrier: 41.6 ± 0.8 kcal/mol
reaction energy: -15.2 ± 0.8 kcal/mol

reactant: C/[CH:1]=C(/F)C=[O:2].C[C@H]1[C@@H](Cl)[C@@H:3]1N
product: C[C@H]1[C@@H](Cl)[C@@:3]1(N)[O:2]/C=C(/F)[CH2:1]C
bonds: broken C3–H4; formed C1–H4, O2–C3
barrier: 50.4 ± 2.2 kcal/mol
reaction energy: -9.7 ± 0.8 kcal/mol

reactant: C/[CH:1]=C(/F)C=[O:2].C[C@H]1[C@@H](Cl)[C@@H:3]1N
product: C[C@H]1[C@@H](Cl)[C@@:3]1(N)[C@H:1](C)/C(F)=C\[OH:2]
bonds: broken C3–H4; formed C1–C3, O2–H4
barrier: 54.3 ± 0.9 kcal/mol
reaction energy: -19.0 ± 0.8 kcal/mol

reactant: C/[CH:1]=C(/F)C=[O:2].C[C@@H:3]1[C@@H](N)[C@@H]1Cl
product: C[C@H:1](/C(F)=C\[OH:2])[C@@:3]1(C)[C@@H](N)[C@@H]1Cl
bonds: broken C3–H4; formed C1–C3, O2–H4
barrier: 57.4 ± 0.9 kcal/mol
reaction energy: -16.4 ± 0.8 kcal/mol

reactant: C/[CH:1]=[C:2](/F)C=O.C[C@@H]1[C@@H](N)[C@@H:3]1Cl
product: C[C@@H]1[C@@H](N)[C@@:3]1(Cl)[C@H:1](C)[C@H:2](F)C=O
bonds: broken C3–H4; formed C1–C3, C2–H4
barrier: 84.5 ± 0.8 kcal/mol
reaction energy: -24.1 ± 0.8 kcal/mol